Computed reactions, easiest found (gas phase, no zero-point energy; products apart; closed-shell steps only; machine-learned potential)

**C=C(C)C(C)(C#CC)SF**
1. C=C(C)C(=C)C#CC.FS; ΔE +21.4 ± 0.7 kcal/mol   barrier 51.6 ± 0.7 kcal/mol
2. C=C=C1C(C)(C)C1(C)SF; ΔE +13.2 ± 0.7 kcal/mol   barrier 54.8 ± 0.7 kcal/mol
3. C=C=C.CC=C=C(C)SF; ΔE +36.1 ± 0.7 kcal/mol   barrier 69.9 ± 0.7 kcal/mol
4. C#CC.CC=C=C(C)SF; ΔE +34.7 ± 0.7 kcal/mol   barrier 72.2 ± 0.7 kcal/mol

**CC1(C#CC#N)COCS1**
1. CC(=C=CC#N)COC=S; ΔE +1.3 ± 0.7 kcal/mol   barrier 48.5 ± 0.7 kcal/mol
2. C=C(C#CC#N)COCS; ΔE +15.5 ± 0.7 kcal/mol   barrier 61.5 ± 2.1 kcal/mol
3. CC1=C=C=C=NSCOC1; ΔE +65.1 ± 0.7 kcal/mol   barrier 75.6 ± 2.1 kcal/mol  ([1,5] shift of a group)
4. CC1=C(C#N)C12COCS2; ΔE +13.0 ± 0.7 kcal/mol   barrier 77.7 ± 0.7 kcal/mol
5. N=C=C=C1CC12COCS2; ΔE +43.4 ± 0.7 kcal/mol   barrier 101.1 ± 0.8 kcal/mol

**C=CCC1CN1COCC**
1. C=CCC(CN=C)OCC; ΔE -10.4 ± 0.7 kcal/mol   barrier 64.5 ± 0.7 kcal/mol
2. C=CCCC/N=C/OCC; ΔE -24.4 ± 0.7 kcal/mol   barrier 66.2 ± 0.7 kcal/mol
3. C=C/C=C/CNCOCC; ΔE -12.9 ± 0.7 kcal/mol   barrier 69.7 ± 0.7 kcal/mol

**C[C@@H](ON)[C@](C)(O)F**
1. CC(=O)C(C)ON.F; ΔE +11.0 ± 0.6 kcal/mol   barrier 44.3 ± 0.6 kcal/mol  (loss of hydrogen fluoride)